Lowest calculated barriers found (gas phase, electronic energies; reactants and products apart; closed-shell steps only; from a machine-learned potential)

reactant: N[C@@]1(O)CO[C@@](N)(O)C1
product: NC(=O)CC(N)(O)CO
barrier: 36.0 ± 0.6 kcal/mol
reaction energy: -12.2 ± 0.6 kcal/mol

reactant: N[C@@]1(O)CO[C@@](N)(O)C1
product: N=C(O)CC(N)(O)CO
barrier: 41.5 ± 0.6 kcal/mol
reaction energy: +3.8 ± 0.6 kcal/mol

reactant: N[C@@]1(O)CO[C@@](N)(O)C1
product: N.NC1(O)COC(=O)C1
barrier: 41.6 ± 0.7 kcal/mol
reaction energy: +1.1 ± 0.6 kcal/mol

reactant: N[C@@]1(O)CO[C@@](N)(O)C1
product: N.NC1(O)CC(=O)CO1
barrier: 42.3 ± 0.6 kcal/mol
reaction energy: +9.8 ± 0.6 kcal/mol

reactant: N[C@@]1(O)CO[C@@](N)(O)C1
product: N=C1CC(N)(O)CO1.O
barrier: 43.5 ± 0.6 kcal/mol
reaction energy: +13.5 ± 0.6 kcal/mol

reactant: N[C@@]1(O)CO[C@@](N)(O)C1
product: N=C1COC(N)(O)C1.O
barrier: 54.4 ± 0.6 kcal/mol
reaction energy: +15.1 ± 0.6 kcal/mol

reactant: CC(S)CS.O=C=C=NC=O
product: CC(CS)SC(=C=O)/N=C\O
barrier: 1.7 ± 0.8 kcal/mol
reaction energy: -48.1 ± 0.8 kcal/mol

reactant: OC[C@@H]1N=CS[C@H]1F
product: F.OCc1cscn1
barrier: 53.4 ± 0.6 kcal/mol
reaction energy: -5.2 ± 0.6 kcal/mol

reactant: OC[C@@H]1N=CS[C@H]1F
product: F[C@@H]1S[C@@H]2N[C@H]1CO2
barrier: 54.2 ± 0.6 kcal/mol
reaction energy: +3.4 ± 0.6 kcal/mol

reactant: OC[C@@H]1N=CS[C@H]1F
product: F[C@H](S)[C@@H]1COC=N1
barrier: 55.6 ± 0.6 kcal/mol
reaction energy: +3.7 ± 0.6 kcal/mol

reactant: OC[C@@H]1N=CS[C@H]1F
product: C=O.FC1C=NCS1
barrier: 57.2 ± 0.6 kcal/mol
reaction energy: +26.2 ± 0.6 kcal/mol

reactant: OC[C@@H]1N=CS[C@H]1F
product: C=C1N=CSC1F.O
barrier: 67.2 ± 0.6 kcal/mol
reaction energy: +10.8 ± 0.6 kcal/mol

reactant: OC[C@@H]1N=CS[C@H]1F
product: OC/C(CF)=N/C=S
barrier: 78.2 ± 0.7 kcal/mol
reaction energy: +21.0 ± 0.6 kcal/mol

reactant: C/C=C1\CCN/C(=C\O)C1
product: CC[C@@]12CCN[C@]1(C=O)C2
barrier: 64.1 ± 0.7 kcal/mol
reaction energy: +1.7 ± 0.7 kcal/mol

reactant: C/C=C1\CCN/C(=C\O)C1
product: C=N/C(=C\O)C/C(C)=C/C
barrier: 103.9 ± 0.7 kcal/mol
reaction energy: +10.8 ± 0.7 kcal/mol

reactant: N/C=C/C(C=C=O)CO
product: N/C=C/C1C=C(O)OC1
barrier: 42.0 ± 0.7 kcal/mol
reaction energy: -8.9 ± 0.6 kcal/mol

reactant: N/C=C/C(C=C=O)CO
product: C=O.N/C=C/C=C\C=O
barrier: 55.3 ± 0.6 kcal/mol
reaction energy: +10.6 ± 0.6 kcal/mol

reactant: N/C=C/C(C=C=O)CO
product: C=C(C=C=O)/C=C/N.O
barrier: 69.2 ± 0.6 kcal/mol
reaction energy: +4.0 ± 0.6 kcal/mol

reactant: N/C=C/C(C=C=O)CO
product: C=C=O.N=C/C=C\CO
barrier: 87.5 ± 0.6 kcal/mol
reaction energy: +18.1 ± 0.6 kcal/mol

reactant: C=CC1CB1N.CP1CNCO1
product: C=CC=C.CB(N)P1CNCO1
barrier: 40.1 ± 0.8 kcal/mol
reaction energy: -19.3 ± 0.9 kcal/mol

reactant: C=CC1CB1N.CP1CNCO1
product: CP1CN(CCC2CB2N)CO1
barrier: 76.7 ± 1.0 kcal/mol
reaction energy: -16.3 ± 0.8 kcal/mol

reactant: C=CC1CB1N.CP1CNCO1
product: CP1CN[C@@H](CC[C@H]2CB2N)O1
barrier: 92.0 ± 1.2 kcal/mol
reaction energy: -27.0 ± 0.8 kcal/mol